Loss of water, calculated (gas phase, no zero-point energy; products apart; closed-shell steps only)

(reaction energy; kcal/mol)
O=C1N[C@H](O)[C@H]1CF → O.O=C1N=CC1CF: 29.8 ± 0.6
CC(CO)N(O)C(=N)F → C/C(CO)=N\C(=N)F.O: -25.7 ± 0.6
C[C@H]1NC=C(F)[C@]1(O)S → CC1NC=C(F)C1=S.O: -1.9 ± 0.6
N=C(CCO)C(=O)CN → C=CC(=N)C(=O)CN.O: 12.2 ± 0.6
C[C@H]1[C@@H](O)NC1(N=O)N=O → CC1C=NC1(N=O)N=O.O: 23.5 ± 0.7
CCC(C)(O)NSC → CC/C(C)=N\SC.O: 9.0 ± 0.6
C[C@H]1C(=O)N[C@@H]1C(=O)O → CC1C(=O)NC1=C=O.O: 49.5 ± 0.6
NC(O)C=C(O)O → N/C=C\C(=O)O.O: -14.8 ± 0.5
C=NCC(O)/C=C/OC → C=N/C=C/C=C/OC.O: 6.4 ± 0.6
N[C@H]1C=NC2=CNC[C@]21O → NC1=C2CNC=C2N=C1.O: -2.5 ± 0.7
CON(C)[C@](N)(F)[C@@H](C)CO → C=C(C)C(N)(F)N(C)OC.O: 11.9 ± 0.8
CC(O)(S)S → CC(=S)S.O: 4.6 ± 0.4
C=CCC(N)(N)O → C=CCC(=N)N.O: 8.1 ± 0.5
O=C1NCC1CCO → C=CC1CNC1=O.O: 15.6 ± 0.6
CC/C=C/SN(C)O → C=NS/C=C/CC.O: -23.1 ± 0.6